Calculated reactions, lowest barriers found (gas phase, no zero-point energy; products apart; from a machine-learned potential)

**C=CB1CCCC=N1**
- C1=[B-]2CCCC=[N+]2C1: barrier 47.4 ± 0.6 kcal/mol, reaction energy 25.8 ± 0.6 kcal/mol
- CC1B2CCC=CN21: barrier 54.5 ± 0.6 kcal/mol, reaction energy 24.6 ± 0.6 kcal/mol
- C=CB=NCCC=C: barrier 59.5 ± 0.6 kcal/mol, reaction energy 14.8 ± 0.6 kcal/mol
- C=CB1CCC=CN1: barrier 71.0 ± 0.6 kcal/mol, reaction energy -18.1 ± 0.6 kcal/mol
- C=C=B/N=C\CCC: barrier 75.5 ± 0.6 kcal/mol, reaction energy 40.9 ± 0.6 kcal/mol
- C=CB1C[C@@H]2C[C@@H]2N1: barrier 81.2 ± 0.6 kcal/mol, reaction energy -4.7 ± 0.6 kcal/mol


**O=C(CS)SC#CN=S**
- O=C1CSC(C#[N+][S-])S1: barrier 17.7 ± 2.1 kcal/mol, reaction energy -45.2 ± 2.1 kcal/mol
- OC1(SC#CN=S)CS1: barrier 42.4 ± 2.1 kcal/mol, reaction energy 14.1 ± 2.1 kcal/mol
- O=C=CS.S=C=CN=S: barrier 45.7 ± 2.1 kcal/mol, reaction energy 14.8 ± 2.1 kcal/mol
- SCC12OSN=C=C1S2: barrier 48.5 ± 2.1 kcal/mol, reaction energy 29.8 ± 2.1 kcal/mol
- N#CC(=S)SC(=O)CS: barrier 51.5 ± 2.1 kcal/mol, reaction energy -52.1 ± 2.1 kcal/mol


**CC/C([SiH3])=C/C(C)CO**
- C/C=C/C([SiH3])CC.C=O: barrier 44.6 ± 0.6 kcal/mol, reaction energy 20.2 ± 0.6 kcal/mol
- CC/C=C/C(C)CO[SiH3]: barrier 48.9 ± 0.7 kcal/mol, reaction energy -22.2 ± 0.6 kcal/mol
- CC[C@@]1([SiH3])C[C@@H](C)CO1: barrier 57.9 ± 0.6 kcal/mol, reaction energy -7.0 ± 0.6 kcal/mol
- CC[C@@H]([SiH3])[C@H]1OC[C@@H]1C: barrier 69.2 ± 0.6 kcal/mol, reaction energy 8.7 ± 0.6 kcal/mol
- C=C(C)/C=C(\[SiH3])CC.O: barrier 71.8 ± 0.6 kcal/mol, reaction energy 9.4 ± 0.6 kcal/mol
- C=O.CC/C=C(\[SiH3])CC: barrier 92.7 ± 0.6 kcal/mol, reaction energy 20.2 ± 0.6 kcal/mol